Calculated reaction path (electronic energies, gas phase; from a machine-learned potential, ±1 kcal/mol)

N#Cc1ccc(-c2ccc(C(=O)O)[nH]2)cc1 → N#Cc1ccc(-c2ccc[nH]2)cc1.O=C=O (loss of carbon dioxide)

Start (Å)
C 0.645 2.061 -2.036
C 1.251 1.045 -1.268
C 0.261 0.453 -0.497
N -0.910 1.089 -0.784
C -0.702 2.061 -1.718
C 0.339 -0.626 0.482
C 1.371 -1.567 0.407
C 1.459 -2.594 1.330
C 0.503 -2.701 2.344
C 0.587 -3.768 3.299
N 0.656 -4.627 4.071
C -0.530 -1.768 2.430
C -0.604 -0.736 1.507
C -1.860 2.840 -2.158
O -2.968 2.638 -1.733
O -1.636 3.805 -3.071
H 1.145 2.713 -2.732
H 2.296 0.790 -1.249
H -1.829 0.870 -0.440
H 2.095 -1.503 -0.393
H 2.253 -3.324 1.266
H -1.260 -1.847 3.223
H -1.389 0.001 1.607
H -0.702 3.827 -3.298

Saddle point (Å), 62.1 kcal/mol above the start
C 0.572 1.807 -2.334
C 1.169 0.850 -1.535
C 0.216 0.449 -0.581
N -0.904 1.158 -0.788
C -0.750 2.041 -1.859
C 0.346 -0.525 0.499
C 1.256 -1.579 0.372
C 1.384 -2.520 1.380
C 0.600 -2.414 2.530
C 0.730 -3.388 3.576
N 0.834 -4.174 4.419
C -0.307 -1.362 2.670
C -0.430 -0.424 1.658
C -1.989 2.490 -2.746
O -2.774 1.717 -3.233
O -1.902 3.770 -2.718
H 1.016 2.348 -3.153
H 2.183 0.497 -1.585
H -1.787 0.981 -0.340
H 1.847 -1.672 -0.527
H 2.080 -3.339 1.280
H -0.901 -1.281 3.568
H -1.110 0.407 1.788
H -0.907 3.294 -1.750

Product (Å), -6.3 kcal/mol from the start
C 0.803 2.491 -1.782
C 1.182 1.203 -1.330
C 0.356 0.867 -0.275
N -0.495 1.924 -0.077
C -0.245 2.908 -0.993
C 0.310 -0.333 0.549
C 0.834 -1.536 0.061
C 0.817 -2.684 0.833
C 0.256 -2.655 2.112
C 0.232 -3.842 2.915
N 0.212 -4.801 3.565
C -0.280 -1.467 2.608
C -0.245 -0.319 1.833
C -1.845 1.334 -3.348
O -1.865 0.403 -2.658
O -1.845 2.260 -4.049
H 1.245 3.055 -2.584
H 1.986 0.598 -1.710
H -1.265 1.924 0.566
H 1.247 -1.569 -0.937
H 1.226 -3.608 0.449
H -0.703 -1.444 3.601
H -0.626 0.604 2.250
H -0.821 3.815 -1.008

Bond lengths, start to saddle to product (Å; atoms in order): C5–C14 1.46, 1.59, 3.25; O16–H24 0.96, 1.47, 3.57; C5–H24 2.37, 1.27, 1.08


CN[C@@H]1OC(N)(N)O[C@]1(F)S → CNC1OC(N)(N)OC1=S.F (loss of hydrogen fluoride)

Start (Å)
C -1.070 2.509 -0.162
N -0.126 1.547 -0.713
C -0.631 0.223 -0.759
O -0.852 -0.419 0.509
C 0.372 -0.995 0.902
N 0.213 -2.249 1.554
N 1.099 -0.033 1.687
O 1.100 -1.234 -0.302
C 0.372 -0.754 -1.372
F -0.334 -1.816 -1.909
S 1.398 -0.014 -2.645
H -0.612 3.495 -0.167
H -1.385 2.271 0.858
H -1.955 2.544 -0.796
H 0.741 1.559 -0.189
H -1.580 0.201 -1.287
H -0.312 -2.132 2.409
H -0.289 -2.885 0.947
H 0.506 0.302 2.436
H 1.913 -0.478 2.093
H 2.004 -1.178 -2.920

Saddle point (Å), 38.2 kcal/mol above the start
C -1.202 2.536 -0.204
N -0.096 1.695 -0.644
C -0.430 0.320 -0.738
O -0.667 -0.342 0.517
C 0.521 -0.930 0.963
N 0.428 -2.300 1.293
N 1.103 -0.123 1.969
O 1.418 -0.910 -0.227
C 0.766 -0.456 -1.241
F -0.231 -1.980 -1.854
S 1.500 -0.322 -2.803
H -0.864 3.568 -0.161
H -1.601 2.252 0.773
H -2.004 2.474 -0.938
H 0.716 1.822 -0.051
H -1.308 0.179 -1.358
H -0.166 -2.418 2.102
H 0.041 -2.813 0.508
H 0.389 0.360 2.490
H 1.712 -0.652 2.574
H 0.546 -1.493 -2.798

Product (Å), -0.2 kcal/mol from the start
C -1.051 2.752 -0.045
N 0.032 1.903 -0.523
C -0.371 0.575 -0.804
O -0.789 -0.226 0.327
C 0.344 -0.893 0.807
N 0.103 -2.207 1.268
N 1.016 -0.052 1.751
O 1.201 -1.053 -0.353
C 0.783 -0.259 -1.331
F 0.241 -3.328 -1.926
S 1.398 -0.280 -2.828
H -0.666 3.754 0.126
H -1.517 2.389 0.876
H -1.819 2.812 -0.816
H 0.810 1.900 0.123
H -1.207 0.584 -1.497
H -0.517 -2.195 2.065
H -0.296 -2.774 0.528
H 0.342 0.320 2.406
H 1.715 -0.581 2.253
H 0.823 -2.677 -2.231

Bond lengths, start to saddle to product (Å; atoms in order): C9–F10 1.38, 1.92, 3.17; S11–H21 1.34, 1.51, 2.54; F10–H21 2.63, 1.32, 0.93